Addition: 10 computed examples (gas phase, no zero-point energy; relative to separate molecules; ±0.8 kcal/mol)

(barrier, reaction energy; kcal/mol)
C=NOC(C)N.N=C=C1NC1=O>>C=[N+](OC(C)N)C(=N)C1=C([O-])N1  18.8  +5.5
C/C(O)=C(\O)P.C=CC1C2=C1C2>>C[C@H](C1C2=C1C2)[C@@](C)(O)C(=O)P  23.3  -35.8
C#CCNOC.O/N=C\S>>C=C(CNOC)N(O)C=S  30.2  -41.1
C1=C[C@H]2N[C@H]2C1.OC/N=C/S>>O/C=N/[C@@H](S)[C@@H]1C[C@H]2N[C@H]2C1  31.0  -34.3
C=C=NOC=C.CC(F)[SiH2]N>>C=CON(C=C)[Si@H](N)[C@H](C)F  35.8  -51.9
CC/C(O)=N\O.N#CC(O)CF>>CC[C@](O)(N=O)C(=N)[C@H](O)CF  37.0  +6.5
C=C(S)CCC.O=C=CC1NN1>>C=C(CCC)SC(=O)CC1NN1  37.0  -34.4
N/C(CO)=N/O.O=CBr>>N/C(=C/O)N(O)C(O)Br  38.4  +1.6
C/C=N/C(N)=S.C=CC(F)Br>>C/C=N/C(=N)S[C@H](C)[C@@H](F)Br  41.1  -13.0
C#CCCC=S.CS[Si](C)(O)P>>C=C(CCC=S)O[Si](C)(P)SC  52.9  -30.9